Calculated relative energies of isomers, kcal/mol (electronic energies, gas phase; best shapes found; ±0.6 kcal/mol)

C=C(CC(C#N)C=O)C(F)F  0.0
C=C(CO/C=C\C#N)C(F)F  12.9
C=C(COC=C=C=N)C(F)F  47.8

C#C[Si](C)(O)C=O  0.0
C#C[Si@]1(C)O[C@H]1O  30.1
C#C[Si](=C)C(O)O  68.9

CC/C=C/SCCBr  0.0
C/C=C/CSCCBr  1.2
C=CCCSCCBr  3.5
BrCCSCC1CC1  8.9

C=C(CC(Br)C=O)C(=O)OC  0.0
C=C(CO/C=C/Br)C(=O)OC  20.6
C=C([CH-]/[O+]=C\CBr)C(=O)OC  53.0

CCC1CC(=N)CO1  0.0
C=C(N)CC(C)C=O  0.7
C=C1COC(CC)N1  6.1
C/C=C/OCC(C)=N  14.6
C=C(N)CO/C=C/C  18.3

C1=C(C2CCC2)CCCO1  0.0
C=C(CCC=O)C1CCC1  4.6
C=CCCC(=C)COC=C  19.8
C=COCC(=C)C1CCC1  21.6